Calculated barriers (gas phase, no zero-point energy; ±0.6 kcal/mol)

{
  "reactant": "CN1C(O)=COC1(C)C",
  "reactions_kcal_mol": [
    {
      "product": "C[NH+]1C([O-])=COC1(C)C",
      "barrier": 44.3,
      "type": "[1,3] hydrogen shift"
    },
    {
      "product": "CN1C(=O)COC1(C)C",
      "barrier": 49.1,
      "type": "[1,3] hydrogen shift"
    }
  ]
}